Easiest reactions found, calculated (gas phase, no zero-point energy; products apart; closed-shell steps only; from a machine-learned potential)

From COP(C)C(C)(C)CN

| product | barrier (kcal/mol) | reaction energy (kcal/mol) |
|---|---|---|
| CNCC(C)(C)P(C)O | 74 ± 1 | -9 ± 1 |
| C=C(C)C.COP(C)N | 78 ± 1 | 3 ± 1 |
| C=C(C)P(C)OC.CN | 80 ± 2 | 23 ± 1 |
| C=O.CPC(C)(C)CN | 96 ± 1 | 30 ± 1 |
| C=N.COP(C)C(C)C | 101 ± 1 | 23 ± 1 |

* * *

From C1=C2CCSCC1OC2

| product | barrier (kcal/mol) | reaction energy (kcal/mol) |
|---|---|---|
| CSCCc1ccoc1 | 50 ± 1 | -23 ± 1 |
| C=C1CCSCC1C=O | 53 ± 1 | -25 ± 1 |
| C=C1CCSC[C@H]2O[C@@H]12 | 55 ± 1 | -4 ± 1 |
| C1C[C@H]2[C@H]3O[C@@H](CS1)[C@@H]23 | 62 ± 1 | 11 ± 1 |

* * *

From C/C=C1\CNC1(C)O

| product | barrier (kcal/mol) | reaction energy (kcal/mol) |
|---|---|---|
| C/C=C(\CN)C(C)=O | 40 ± 1 | -17 ± 1 |
| C/C=C1\CN=C1C.O | 53 ± 1 | 11 ± 1 |
| C=C1NC/C1=C\C.O | 58 ± 1 | 18 ± 1 |
| C=N.CC=C=C(C)O | 83 ± 1 | 32 ± 1 |
| C=C/C(CN)=C(\C)O | 85 ± 1 | -10 ± 1 |